Computed reactions, easiest found (electronic energies, gas phase; relative to separate molecules)

CC(=O)CCN1N[SiH2]1

| product | barrier (kcal/mol) | reaction energy (kcal/mol) | kind |
|---|---|---|---|
| C[C@H]1CCN2N[Si@@H]2O1 | 31 ± 1 | -35 ± 1 |  |
| C[C@H]1CCN2N[Si@H]2O1 | 42 ± 1 | -36 ± 1 |  |
| CC(=O)C/C=N/[SiH2]N | 45 ± 2 | -53 ± 1 |  |
| C/C(O)=C\CN1N[SiH2]1 | 70 ± 1 | +14 ± 1 | [1,3] hydrogen shift |
| C=C(O)CCN1N[SiH2]1 | 72 ± 1 | +15 ± 1 | [1,3] hydrogen shift |

C=C1O[C@H]2[C@H](Br)O[C@@]12S

| product | barrier (kcal/mol) | reaction energy (kcal/mol) | kind |
|---|---|---|---|
| C=C1O[C@@H]([C@@H](O)Br)C1=S | 40 ± 1 | -15 ± 1 |  |
| C=C1OCC(Br)OC1=S | 59 ± 1 | -29 ± 1 |  |
| C=CO[C@@H]1C(=S)O[C@H]1Br | 67 ± 1 | -12 ± 1 |  |

C1C2=C1P2.CC(Cl)=C(O)O

| product | barrier (kcal/mol) | reaction energy (kcal/mol) | kind |
|---|---|---|---|
| C[C@](Cl)(C(=O)O)[C@@]12C[C@@H]1P2 | -2 ± 1 | -96 ± 1 | addition |
| CC(Cl)(PC1=CC1)C(=O)O | -2 ± 1 | -81 ± 1 |  |
| C[C@](Cl)(C(=O)O)[C@]12C[C@H]1P2 | -1 ± 1 | -96 ± 1 | addition |
| C=C(Cl)C(O)(O)[C@]12C[C@H]1P2 | 5 ± 1 | -71 ± 1 | addition |

ClP1CC1.OC#CC1C=C1

| product | barrier (kcal/mol) | reaction energy (kcal/mol) | kind |
|---|---|---|---|
| O[C]C1(C2C=C2)CCP1Cl | 40 ± 1 | -9 ± 1 |  |

C#C/C=N\C(=C=N)C=C

| product | barrier (kcal/mol) | reaction energy (kcal/mol) | kind |
|---|---|---|---|
| C=CC1=NC=C=CC1=N | 20 ± 1 | -4 ± 2 | ring closure (ring of 6) |
| [NH+]#CC1=CCC=C=C[N-]1 | 29 ± 1 | +23 ± 1 | ring closure (ring of 7) |

O[SiH](CCl)C1=NCCO1

| product | barrier (kcal/mol) | reaction energy (kcal/mol) | kind |
|---|---|---|---|
| [C-]#[N+]CCO[SiH](O)CCl | 36 ± 1 | -9 ± 1 |  |
| [O-][SiH](C#[N+]CCO)CCl | 42 ± 1 | +31 ± 1 |  |
| C[Si](O)(Cl)C1=NCCO1 | 57 ± 1 | -46 ± 1 |  |
| O/[Si](CCl)=C1/NCCO1 | 61 ± 1 | +33 ± 1 | [1,3] hydrogen shift |
| C/C=N\C(=O)[SiH](O)CCl | 68 ± 1 | +4 ± 1 |  |
| OCCN=C=[Si](O)CCl | 73 ± 1 | +44 ± 1 |  |